Computed reactions, easiest found (gas phase, no zero-point energy; reactants and products apart; closed-shell steps only; ±0.7 kcal/mol)

Reactions of CC/C(C)=C(O)\C(=C\O)CF
- C=C(C=O)/C(O)=C(/C)CC.F: barrier 30.1 kcal/mol, ΔE = +4.6 kcal/mol  (loss of hydrogen fluoride)
- C/C=C(C)/C(O)=C(\CO)CF: barrier 39.8 kcal/mol, ΔE = +3.5 kcal/mol  ([1,5] hydrogen shift)
- CCC(C)C(=O)/C(=C/O)CF: barrier 55.4 kcal/mol, ΔE = -14.9 kcal/mol  ([1,3] hydrogen shift)
- CC[C@@]1(C)C(=O)[C@@H](CF)[C@H]1O: barrier 71.1 kcal/mol, ΔE = -6.0 kcal/mol
- C[C@@H]1[C@H](C)C(O)=C(CF)[C@@H]1O: barrier 79.8 kcal/mol, ΔE = -15.9 kcal/mol
Reactions of CNC[C@@]1(O)O[C@]1(C)F
- CNCC(=O)C(C)(O)F: barrier 27.8 kcal/mol, ΔE = -18.7 kcal/mol
Reactions of C/C(C=S)=C\O.FC#CCl
- CC1=CSC(F)=C(Cl)C1O: barrier 12.4 kcal/mol, ΔE = -74.7 kcal/mol  ([4+2] cycloaddition)
- CC1=CSC(Cl)=C(F)C1O: barrier 16.0 kcal/mol, ΔE = -74.8 kcal/mol  ([4+2] cycloaddition)
- CC(C=O)(C=S)/C(F)=C/Cl: barrier 27.7 kcal/mol, ΔE = -58.5 kcal/mol  (addition)
- CC(C=O)(C=S)/C(Cl)=C/F: barrier 31.6 kcal/mol, ΔE = -57.2 kcal/mol  (addition)
Reactions of CNC(CO)CCl
- CNC(Cl)CCO: barrier 62.3 kcal/mol, ΔE = -2.6 kcal/mol
- C=C(CO)NC.Cl: barrier 63.6 kcal/mol, ΔE = +14.6 kcal/mol  (loss of hydrogen chloride)
- C=C(CCl)NC.O: barrier 75.7 kcal/mol, ΔE = +7.2 kcal/mol  (loss of water)
- CN.O/C=C/CCl: barrier 77.2 kcal/mol, ΔE = +19.0 kcal/mol  (loss of methylamine)
- C[NH2+][C-](CO)CCl: barrier 83.2 kcal/mol, ΔE = +57.5 kcal/mol  ([1,2] hydrogen shift)
- C=O.CNCCCl: barrier 92.9 kcal/mol, ΔE = +22.6 kcal/mol  (loss of formaldehyde)
- C/N=C/CO.CCl: barrier 105.8 kcal/mol, ΔE = +18.1 kcal/mol  (loss of chloromethane)
- C/N=C\CO.CCl: barrier 111.9 kcal/mol, ΔE = +25.6 kcal/mol  (loss of chloromethane)